Isomers, calculated energies in kJ/mol (electronic energies, gas phase; best shapes found; machine-learned potential)

CS(=O)(=O)PCCN  0
CS(=O)(O)=PCCN  114 ± 2
CS1(=O)(O)NCCP1  168 ± 2
C=S(=O)(O)PCCN  192 ± 3

---

C[C@@H](O)[C@@]1(C)OCC[C@@H]1C  0
CCO[C@@]1(C)CCC[C@H]1O  6 ± 2
C=C[C@](C)(OCC)[C@@H](C)O  77 ± 2

---

O=C1NCC2CP12  0
C=C1CP1C(N)=O  98 ± 2
C#CCPC(N)=O  129 ± 2
C#CCPC(=N)O  182 ± 2
C#CC/P=C(\N)O  187 ± 2

---

CCC(C)(Cl)C(=N)S  0
CC/C(C)=C(\S)NCl  143 ± 2
CC/C(C)=C(\[S-])[NH2+]Cl  253 ± 2

---

[SiH3]N1CNCOC1  0
C=NCOCN[SiH3]  53 ± 2
CN1COCN1[SiH3]  103 ± 2

---

CC1CNC=C1SN  0
CC1C=C(SN)NC1  1 ± 2
CC(C#CSN)CN  115 ± 2
CC(/C=[C-]\[S+]=N)CN  207 ± 2
CC(=C=[C-]SN)C[NH3+]  317 ± 2

---

N#CCPCOc1ccccc1  0
N#CCP1COC2=CCC=CC21  40 ± 4
N=C1CP1COc1ccccc1  120 ± 4

---

CC(C)=N/C(C)=C/N  0
CC1=NC(C)(C)C1N  12 ± 2
C=C(C)/N=C(/C)CN  17 ± 2

---

CC/C=P/CC1CCC1  0
CC/C=P\CC1CCC1  4 ± 3
C=CCPCC1CCC1  10 ± 3
C1CC(CPC2CC2)C1  29 ± 3

---

COC1=CC(=S)C(C)(F)C1  0
COC1=CC(C)(F)C(=S)C1  39 ± 3
COC1=CC(C)(F)C(S)=C1  50 ± 3